Lowest calculated barriers found (gas phase, no zero-point energy; relative to the pair in contact; products in contact; from a machine-learned potential)

# C=[N+]([O-])[O-].COC(=O)CB(O)O
- COC(=O)C=[B-](O)O.C[N+](=O)[O-]: Ea = 19.5 ± 0.8 kcal/mol; reaction energy 2.3 ± 0.8 kcal/mol  (hydrogen transfer between molecules)
- CC[N+](=O)[O-].O=C([O-])CB(O)O: Ea = 62.9 ± 0.8 kcal/mol; reaction energy -31.1 ± 0.8 kcal/mol  (substitution at carbon)
- O=C(CB(O)O)OC[N+](=O)[O-].[CH3-]: Ea = 67.5 ± 2.2 kcal/mol; reaction energy 54.2 ± 2.2 kcal/mol  (substitution at oxygen)

---

# C=[N+]([O-])[O-].COc1ccc(C=N)cc1
- COC1=C=C/C(=C/[NH-])C=C1.C[N+](=O)[O-]: Ea = 30.6 ± 1.0 kcal/mol; reaction energy 29.1 ± 1.0 kcal/mol  (hydrogen transfer between molecules)